Computed reactions and their energies (gas phase, no zero-point energy; products apart; closed-shell steps only; machine-learned potential)

C=CC(O)/C=C\C(F)(F)F
1. O[C@H]1[C@H]2C[C@@H](C(F)(F)F)[C@@H]12; energy change +31 ± 3 kJ/mol
2. C#C.O/C=C\CC(F)(F)F; energy change +127 ± 3 kJ/mol
3. C=CC(O)C=C=C(F)F.F; energy change +190 ± 3 kJ/mol
4. O[C@H]1C=CC(F)(F)C[C@H]1F; energy change -79 ± 3 kJ/mol
5. O[C@H]1C=C[C@@H](C(F)(F)F)C1; energy change -105 ± 3 kJ/mol

C=CCC(O)/C=C/CC#N
1. C=CC.N#CC/C=C/C=O; energy change +52 ± 3 kJ/mol
2. C=C/C=C/C=C/CC#N.O; energy change +17 ± 3 kJ/mol
3. N#CC[C@H]1CC=C[C@@H](O)C1; energy change -96 ± 3 kJ/mol
4. N#CC/C=C/C1CCCO1; energy change -34 ± 3 kJ/mol
5. C=CCC=C=CCC#N.O; energy change +108 ± 3 kJ/mol

OC/C=C/Br
1. O/C=C/CBr; energy change -27 ± 1 kJ/mol
2. BrCC1CO1; energy change +35 ± 1 kJ/mol
3. Br.C#CCO; energy change +136 ± 2 kJ/mol
4. C=CBr.C=O; energy change +82 ± 1 kJ/mol
5. C=C=CBr.O; energy change +99 ± 1 kJ/mol

CSC(O)/C=C\F
1. C=S.O/C=C/CF; energy change +100 ± 2 kJ/mol
2. CS.O=C/C=C\F; energy change +49 ± 2 kJ/mol
3. CS/C=C\C(O)F; energy change -34 ± 2 kJ/mol
4. CSC=C=CF.O; energy change +106 ± 2 kJ/mol

OC(/C=C/c1cccs1)Oc1ccccc1
1. O=C/C=C/c1cccs1.Oc1ccccc1; energy change +30 ± 5 kJ/mol
2. O=C/C=C/c1cccs1.O=C1C=CC=CC1; energy change +109 ± 5 kJ/mol

OC(/C=C\Cl)c1ccc(F)cc1
1. O[C@]1(c2ccc(F)cc2)C[C@@H]1Cl; energy change +26 ± 4 kJ/mol
2. Fc1ccc([C@H]2O[C@@H]2CCl)cc1; energy change +32 ± 4 kJ/mol
3. Fc1ccccc1.O=C/C=C\Cl; energy change +57 ± 4 kJ/mol

O=C(O)C(O)/C=C/[SiH3]
1. O/C=C/C[SiH3].O=C=O; energy change -25 ± 2 kJ/mol
2. OC1(O)OC1/C=C/[SiH3]; energy change +127 ± 2 kJ/mol
3. O.O=C/C=C/[SiH3].[C-]#[O+]; energy change +110 ± 2 kJ/mol
4. O=C(O)C(=O)CC[SiH3]; energy change -41 ± 2 kJ/mol
5. OC(O)=C(O)/C=C/[SiH3]; energy change +78 ± 2 kJ/mol
6. O=C=O.OC/C=C/[SiH3]; energy change -12 ± 2 kJ/mol

CP(C)/C=C/C(O)S(C)=O
1. C=S=O.CP(C)C/C=C/O; energy change +75 ± 3 kJ/mol
2. [CH2-][S+](O)C(O)/C=C/P(C)C; energy change +124 ± 3 kJ/mol
3. CP(C)/C=[C-]/C(O)[S+](C)O; energy change +279 ± 3 kJ/mol

N/C=C/C(N)O
1. N.N/C=C/C=O; energy change +9 ± 2 kJ/mol
2. N=C/C=C/N.O; energy change +28 ± 2 kJ/mol
3. C=CN.NC=O; energy change +1 ± 2 kJ/mol
4. NC[C@H]1N[C@H]1O; energy change +55 ± 2 kJ/mol

C=CC(O)C(=O)OC
1. C=CC=O.CO.[C-]#[O+]; energy change +126 ± 1 kJ/mol
2. COC(=O)[C@H]1O[C@@H]1C; energy change +42 ± 1 kJ/mol
3. C=C/C(O)=C(\O)OC; energy change +99 ± 1 kJ/mol
4. COC(=O)/C=C\CO; energy change -1 ± 1 kJ/mol
5. C=C=CC(=O)OC.O; energy change +97 ± 1 kJ/mol
6. C=C.COC(=O)C=O; energy change +99 ± 1 kJ/mol

C=C/C=C\C(O)C(F)F
1. C/C=C\C=C(/O)C(F)F; energy change -18 ± 3 kJ/mol
2. O[C@H](C(F)F)[C@H]1C=CC1; energy change +38 ± 3 kJ/mol
3. C[C@H]1C=C[C@@H](C(F)F)O1; energy change -44 ± 3 kJ/mol
4. OC/C=C\C=C\C(F)F; energy change +8 ± 3 kJ/mol
5. OC/C=C\C=C/C(F)F; energy change +17 ± 3 kJ/mol
6. C/C=C\[C@H]1[C@H](O)C1(F)F; energy change +75 ± 3 kJ/mol
7. C=CC[C@H]1O[C@@H]1C(F)F; energy change +58 ± 3 kJ/mol

CP(C)C(O)/C=C/C(=O)O
1. C=PC.O=C(O)C/C=C/O; energy change +122 ± 3 kJ/mol
2. C=CC(O)P(C)C.O=C=O; energy change -5 ± 3 kJ/mol
3. CP(C)C=C=CC(=O)O.O; energy change +86 ± 3 kJ/mol
4. CP(C)C(O)C=C=C=O.O; energy change +205 ± 3 kJ/mol
5. CP(C)/C(O)=C/C=C(O)O; energy change +75 ± 3 kJ/mol